Computed reactions, easiest found (electronic energies, gas phase; from a machine-learned potential, ±0.6 kcal/mol)

Reactant: CC1=C(N)CC1Br
Product: C=C(N)/C(C)=C/Br
Barrier: 34.0 kcal/mol
Reaction energy: -1.9 kcal/mol

Reactant: CC1=C(N)CC1Br
Product: CC(=C=N)C(C)Br
Barrier: 93.1 kcal/mol
Reaction energy: 3.1 kcal/mol

Reactant: C=C(C)NC/C(C)=C/O
Product: CC(/C=[NH+]\[C-](C)C)=C\O
Barrier: 50.7 kcal/mol
Reaction energy: 30.7 kcal/mol

Reactant: C=C(C)NC/C(C)=C/O
Product: CC(C)=NC/C(C)=C/O
Barrier: 62.3 kcal/mol
Reaction energy: -2.2 kcal/mol

Reactant: C=C(C)NC/C(C)=C/O
Product: C=C(C)NCC(C)C=O
Barrier: 69.3 kcal/mol
Reaction energy: -6.5 kcal/mol

Reactant: C=C(C)NC/C(C)=C/O
Product: CC1=NCC(C)(CO)C1
Barrier: 73.5 kcal/mol
Reaction energy: -20.1 kcal/mol

Reactant: C=C(C)NC/C(C)=C/O
Product: C=C([CH2-])[NH2+]C/C(C)=C/O
Barrier: 77.3 kcal/mol
Reaction energy: 60.4 kcal/mol